Calculated reactions, lowest barriers found (gas phase, electronic energies; products apart; ±1.8 kJ/mol)

reactant: CC/C=C(/COC)C(C)=O
product: C/C=C/C(COC)=C(/C)O
barrier: 141 kJ/mol
reaction energy: +34 kJ/mol

reactant: CC/C=C(/COC)C(C)=O
product: C=C(CCC)C(C)=O.C=O
barrier: 195 kJ/mol
reaction energy: +33 kJ/mol

reactant: CC/C=C(/COC)C(C)=O
product: CCC1OC(C)=C1COC
barrier: 218 kJ/mol
reaction energy: +90 kJ/mol

reactant: CC/C=C(/COC)C(C)=O
product: C=C/C(COC)=C(/C)OC
barrier: 326 kJ/mol
reaction energy: +100 kJ/mol

reactant: CC/C=C(/COC)C(C)=O
product: C.C/C=C\C(=C=O)COC
barrier: 357 kJ/mol
reaction energy: +107 kJ/mol